Lowest calculated barriers found (gas phase, no zero-point energy; reactants and products apart; closed-shell steps only; from a machine-learned potential)

CC(C)(O)/C=C/Cl

| product | barrier (kJ/mol) | reaction energy (kJ/mol) |
|---|---|---|
| C=C(C)/C=C/Cl.O | 285 ± 2 | 46 ± 2 |
| CC1(C)OC1CCl | 303 ± 2 | 34 ± 2 |
| CC(C)=C=CCl.O | 316 ± 2 | 108 ± 2 |
| CC1(C)[C@@H](O)[C@@H]1Cl | 323 ± 9 | 41 ± 2 |
| C=CCl.CC(C)=O | 353 ± 2 | 47 ± 2 |
| CC(C)[C@@H]1O[C@H]1Cl | 610 ± 9 | 48 ± 2 |

---

O/C=N\O.O=NC(=O)CS

| product | barrier (kJ/mol) | reaction energy (kJ/mol) |
|---|---|---|
| O=N[C@@]1(CS)O[C@@H](O)N1O | 152 ± 9 | 6 ± 9 |

---

CCSN=C=S

| product | barrier (kJ/mol) | reaction energy (kJ/mol) |
|---|---|---|
| CC=S.N#CS | 169 ± 2 | 83 ± 2 |
| CCSC1=NS1 | 210 ± 9 | 114 ± 2 |
| CCSSC#N | 256 ± 9 | -29 ± 2 |
| C=C.S=C=NS | 261 ± 2 | 125 ± 2 |
| C=C.S=CN=S | 295 ± 9 | 261 ± 9 |
| SC1=NSCC1 | 307 ± 2 | -19 ± 2 |

---

C=C/C=C(\S)C(=O)C1CO1

| product | barrier (kJ/mol) | reaction energy (kJ/mol) |
|---|---|---|
| C/C=C\C(=S)C(=O)C1CO1 | 120 ± 3 | 14 ± 3 |
| C=C[C@@H]1C(=S)[C@@]1(O)[C@H]1CO1 | 165 ± 3 | 142 ± 3 |
| C/C=C/C(=S)C(=O)C1CO1 | 228 ± 3 | 2 ± 3 |

---

CC[C@H]1C[C@H]([SiH3])C1

| product | barrier (kJ/mol) | reaction energy (kJ/mol) |
|---|---|---|
| C=CCC.C=C[SiH3] | 272 ± 9 | 88 ± 2 |
| CC[C@@H]1C[C@@H](C)[SiH2]1 | 404 ± 9 | -33 ± 2 |

---

C=C/C=C(/C#N)C(=O)C=O

| product | barrier (kJ/mol) | reaction energy (kJ/mol) |
|---|---|---|
| N#CC1=C(C=O)OCC=C1 | 81 ± 3 | -28 ± 3 |
| C=C=C/C(C#N)=C(\O)C=O | 160 ± 3 | 28 ± 3 |
| C=C1CC(C#N)=C(C=O)O1 | 308 ± 3 | -29 ± 3 |
| C=C=CC(=C=O)C#N.C=O | 327 ± 3 | 180 ± 3 |